Calculated reactions (gas phase, no zero-point energy; reactants and products apart; ±1 kcal/mol)

C[C:1](OC(=O)CCN)=[O:2].c1cc[cH:4]c([NH2:3])c1 → C[C@:1](OC(=O)CCN)([OH:2])[C@@H:4]1C=CC=CC1=[NH:3] (addition): broken N3–H5; formed C1–C4, O2–H5; barrier 31.9 kcal/mol; ΔE 17.1 kcal/mol

COCC(=[O:1])[O:2][C:3](C)=O.F[B:4](F)[F:5] → COCC([O:1][B:4](F)F)=[O:2].C[C:3](=O)[F:5] (exchange): broken O2–C3, B4–F5; formed O1–B4, C3–F5; barrier 14.2 kcal/mol; ΔE 8.2 kcal/mol

CN(C)[CH2:1]C(=[O:2])[O:3][C:4](C)=O.F[B:5](F)F → C[CH:4]=O.C[N+](C)=[CH:1]C([O:2][B-:5](F)(F)F)=[O:3] (exchange): broken C1–H6, O3–C4; formed O2–B5, C4–H6; barrier 36.5 kcal/mol; ΔE 22.9 kcal/mol

CC(=O)OC(CC1[CH2:2][CH2:3]1)=[O:1].F[B:4](F)F → CC(=O)/[O+]=C1/CC([CH2:2][B-:4](F)(F)F)[CH2:3][O:1]1 (two become one): broken C2–C3; formed O1–C3, C2–B4; barrier 47.5 kcal/mol; ΔE 27.4 kcal/mol

CC(=O)O[C:2]([CH2:1][CH:4]1C[CH2:5]1)=[O:3].F[B:6](F)F → CC(=O)/[O+]=[C:2](\[O:3][B-:6](F)(F)F)[CH:4]1C[CH2:5][CH2:1]1 (two become one): broken C1–C2, C4–C5; formed C1–C5, C2–C4, O3–B6; barrier 87.6 kcal/mol; ΔE -13.5 kcal/mol

C=C(C)CC(=[O:1])[O:2][C:3](C)=O.F[B:4](F)[F:5] → C=C(C)CC([O:1][B:4](F)F)=[O:2].C[C:3](=O)[F:5] (exchange): broken O2–C3, B4–F5; formed O1–B4, C3–F5; barrier 13.2 kcal/mol; ΔE 5.6 kcal/mol

CC(O[C:1](CS)=[O:2])=[O:3].F[B:4](F)[F:5] → CC1=[O+:3][B-:4](F)(F)[O:2][C:1](CS)([F:5])O1 (two become one): broken B4–F5; formed C1–F5, O2–B4, O3–B4; barrier 22.2 kcal/mol; ΔE -5.8 kcal/mol